Isomers by computed energy, kJ/mol (electronic energies, gas phase; best shapes found; machine-learned potential)

C/C([O-])=C/CCO  0
C/C(O)=C/[CH-]CO  154 ± 1
[CH2-]/C(O)=C/CCO  156 ± 1
CC1(O)[CH-]CCO1  162 ± 2

CO[PH](=N)CNO  0
CONPNCO  25 ± 2
CONPCNO  219 ± 2
CON[P-]C[NH2+]O  349 ± 2

O=C=CC1=C[C@H](F)[C@@H]1O  0
O=C/C=C1/C=C(F)C1O  2 ± 3
O=CC=C=C/C(O)=C/F  28 ± 3
O=C/C=C1/[C@H]2[C@H](F)[C@@]12O  111 ± 3
OC=C=C1[C@H]2[C@H](F)[C@@]12O  235 ± 3

BOP(C)CCC  0
BOCCCPC  93 ± 2
[BH3-]/[O+]=C/CCPC  254 ± 2

C=C([O-])CCCO  0
CC1([O-])CCCO1  35 ± 1
C=C(O)[CH-]CCO  143 ± 1
[CH-]=C(O)CCCO  218 ± 1

C/C(CC=N)=N/C#N  0
C/C(=C\C=N)N=C=N  26 ± 2
C=C(C)N=C=NC=N  43 ± 2
CC1CC(=N)N=C=N1  84 ± 2
C=C(CC=[NH2+])N=C=[N-]  127 ± 2

CCCC(=O)CC(=O)[O-]  0
CC/C=C(\[O-])CC(=O)O  64 ± 2
CC/C=C(O)/C=C(/[O-])O  101 ± 2
[CH2-]/C(=C/CC)OC(=O)O  239 ± 2

[O-]/C(=C/c1cccs1)COC(F)(F)F  0
O/C(=C/OC(F)(F)F)[CH-]c1cccs1  95 ± 4
O/C(=[C-]/c1cccs1)COC(F)(F)F  146 ± 4
O/C(=C/c1[c-]ccs1)COC(F)(F)F  178 ± 4
FC(F)(F)OCC1(c2cccs2)[CH-]O1  267 ± 4

C=C1CC(C)=NN1C  0
C=C1CC(=C)N(C)N1  77 ± 2
C=C1CC(C)=[N+](C)[N-]1  89 ± 2

C/C([O-])=C/C1CC1  0
CC1=C[CH-]CCO1  99 ± 8
[CH2-]C1C=C(C)OC1  151 ± 8
C/C(O)=C/[C-]1CC1  151 ± 2